Lowest calculated barriers found (gas phase, no zero-point energy; reactants and products apart; closed-shell steps only; machine-learned potential)

Reactant: CC(C)N1C=CN1.N#C/N=C/CN
Product: CC(C)[N+]1=C[C@H]([C@H](CN)[N-]C#N)N1
Barrier: 13 ± 1 kcal/mol
Reaction energy: -5 ± 1 kcal/mol


Reactant: CC[C@H]1CN(C)[C@@H]1C
Product: C=NCC(CC)CC
Barrier: 64 ± 2 kcal/mol
Reaction energy: -6 ± 1 kcal/mol

Reactant: CC[C@H]1CN(C)[C@@H]1C
Product: C/C=C/CC.C=NC
Barrier: 64 ± 2 kcal/mol
Reaction energy: 16 ± 1 kcal/mol

Reactant: CC[C@H]1CN(C)[C@@H]1C
Product: C/C=N\C.C=CCC
Barrier: 67 ± 2 kcal/mol
Reaction energy: 16 ± 1 kcal/mol

Reactant: CC[C@H]1CN(C)[C@@H]1C
Product: CCC(C)/C(C)=N/C
Barrier: 75 ± 2 kcal/mol
Reaction energy: -13 ± 1 kcal/mol


Reactant: CN(N)C=C=N
Product: C[N+](=N)[CH-]C=N
Barrier: 31 ± 1 kcal/mol
Reaction energy: -6 ± 1 kcal/mol

Reactant: CN(N)C=C=N
Product: C/N=C\C#N.N
Barrier: 34 ± 1 kcal/mol
Reaction energy: -37 ± 1 kcal/mol


Reactant: C=C1CNNC1(C)N
Product: C=C(CNN)C(C)=N
Barrier: 58 ± 1 kcal/mol
Reaction energy: 11 ± 1 kcal/mol

Reactant: C=C1CNNC1(C)N
Product: C=C1CNN=C1C.N
Barrier: 58 ± 1 kcal/mol
Reaction energy: 0 ± 1 kcal/mol

Reactant: C=C1CNNC1(C)N
Product: C/C(N)=C(/C)CN=N
Barrier: 67 ± 2 kcal/mol
Reaction energy: 6 ± 1 kcal/mol

Reactant: C=C1CNNC1(C)N
Product: C[C@]1(N)NN2C[C@@]21C
Barrier: 93 ± 1 kcal/mol
Reaction energy: 26 ± 1 kcal/mol

Reactant: C=C1CNNC1(C)N
Product: C[C@@]1(N)N2NC[C@@]21C
Barrier: 94 ± 1 kcal/mol
Reaction energy: 26 ± 1 kcal/mol


Reactant: CC1C=C1P.S=C1CCC=N1
Product: C[C@H]1C(=P)[C@@H]1[C@@H]1CCC(=S)N1
Barrier: 19 ± 1 kcal/mol
Reaction energy: -50 ± 1 kcal/mol

Reactant: CC1C=C1P.S=C1CCC=N1
Product: C[C@H]1[C@@H](P)[C@@H]1N1C=CCC1=S
Barrier: 26 ± 1 kcal/mol
Reaction energy: -53 ± 1 kcal/mol


Reactant: CC1CN1C(F)(F)Br
Product: CC(Br)CN=C(F)F
Barrier: 53 ± 1 kcal/mol
Reaction energy: -16 ± 1 kcal/mol

Reactant: CC1CN1C(F)(F)Br
Product: CC(C)=NC(F)(F)Br
Barrier: 62 ± 2 kcal/mol
Reaction energy: -16 ± 1 kcal/mol

Reactant: CC1CN1C(F)(F)Br
Product: CC(CF)/N=C(/F)Br
Barrier: 64 ± 1 kcal/mol
Reaction energy: -9 ± 1 kcal/mol

Reactant: CC1CN1C(F)(F)Br
Product: C=CCNC(F)(F)Br
Barrier: 65 ± 1 kcal/mol
Reaction energy: -7 ± 1 kcal/mol

Reactant: CC1CN1C(F)(F)Br
Product: CC1[CH-][NH+]1C(F)(F)Br
Barrier: 73 ± 1 kcal/mol
Reaction energy: 61 ± 1 kcal/mol


Reactant: COC1=C=NCCN1
Product: C=C.COC(=N)C#N
Barrier: 28 ± 1 kcal/mol
Reaction energy: -27 ± 1 kcal/mol

Reactant: COC1=C=NCCN1
Product: COC1(C#N)CCN1
Barrier: 34 ± 2 kcal/mol
Reaction energy: -34 ± 1 kcal/mol

Reactant: COC1=C=NCCN1
Product: COC1=NCCN=C1
Barrier: 72 ± 1 kcal/mol
Reaction energy: -49 ± 1 kcal/mol


Reactant: B[C@H](C)[C@@H](C)[C@@H](C)C#C
Product: C=C1B[C@H](C)[C@@H](C)[C@H]1C
Barrier: 17 ± 1 kcal/mol
Reaction energy: -37 ± 1 kcal/mol

Reactant: B[C@H](C)[C@@H](C)[C@@H](C)C#C
Product: BC(C)C=C.C=C=CC
Barrier: 62 ± 1 kcal/mol
Reaction energy: 28 ± 1 kcal/mol